Computed reactions and their energies (gas phase, electronic energies; products apart; closed-shell steps only; from a machine-learned potential)

Reactions of CC1=C2COC1CO2

| product | reaction energy (kcal/mol) | kind |
|---|---|---|
| C[C@]12[C]OC[C@H]1OC2 | -23.4 ± 2.0 | [1,2] shift of a group |
| CC1=CCOC12CO2 | -66.0 ± 2.0 | [1,3] shift of a group |
| C[C@]12C[C@H]1OCC2=O | -75.9 ± 2.0 | [1,3] shift of a group |

* * *

Reactions of CCOC(CF)CC1=CN1

| product | reaction energy (kcal/mol) | kind |
|---|---|---|
| C=C(CC1=CN1)OCC.F | 6.8 ± 0.7 | loss of hydrogen fluoride |
| C=C.OC(CF)CC1=CN1 | 17.2 ± 0.7 | loss of ethylene |
| CCO[C@H](CF)C[C@H]1C=N1 | -29.7 ± 0.7 | [1,3] hydrogen shift |
| CCOC(CF)CC1=NC1 | -33.0 ± 0.7 | [1,3] hydrogen shift |

* * *

Reactions of CCCN1C(=S)NC1=S

| product | reaction energy (kcal/mol) | kind |
|---|---|---|
| CCCN=C=S.N=C=S | 3.8 ± 0.7 | retro-[2+2] cycloaddition |